Isomers by computed energy, kcal/mol (electronic energies, gas phase; best shapes found)

CN(O)C(=S)C/C(S)=C\Cl < CN(O)C(=S)CC(=S)CCl < CN(O)[C@]1(S)CC(=S)[C@@H]1Cl
0.0, 0.1 ± 0.7, 20.5 ± 0.7

CC1CC/C1=N/C=O < CC1=C(/N=C\O)CC1 < CCC(C)=C=NC=O
0.0, 5.9 ± 0.6, 6.2 ± 0.6

N[C@H]1CCO[C@@H](O)C1 < NC(CC=O)CCO < NC(/C=C/O)CCO < [NH3+]C(/[C-]=C/O)CCO
0.0, 8.8 ± 0.6, 19.1 ± 0.6, 90.1 ± 0.6

CS[C@H](CCl)[C@@H](Cl)CN < CSC(Cl)(CCl)CCN < CSC(CCl)[C-](Cl)C[NH3+]
0.0, 2.5 ± 0.6, 61.2 ± 0.6

BC(=N)/C=C/CC#CCS < BC(N)=C=CCC#CCS < [BH2-]=C(N)/C=C/CC#CC=[SH+] < NC1=C=CCC([C-]2C[SH+]2)B1
0.0, 8.6 ± 0.7, 20.2 ± 2.1, 49.7 ± 0.7

C=C=C(O)C1(C)CSCC=N1 < C=CN1[C@](C)(C=S)[C@@]1(O)C=C < C=C=C(O)C(C)(C=S)NC=C
0.0, 17.9 ± 0.8, 23.0 ± 0.8